Hydrogen transfer between molecules, calculated (electronic energies, gas phase; relative to separate molecules; products in contact; closed-shell steps only; machine-learned potential)

reaction energy in kcal/mol
NCC1CN=N1.SC1=C(Cl)SC1 | NCC1C[NH+]=N1.[S-]C1=C(Cl)SC1 | 9 ± 1
C/C(Br)=C/N.CN1BC=C=N1 | C/C(Br)=C/[NH-].C[N+]1=NC=CB1 | -28 ± 2
C#CSC#CF.NC(O)(O)PO | C#C[S+]=C=CF.NC(O)(O)[P-]O | 15 ± 2
C#CSC#CF.NC(O)(O)PO | C=C=[S+]C#CF.NC(O)(O)[P-]O | 30 ± 2
C=CN(O)C=C.CC1=CSCC1 | C=CN([O-])C=C.CC1C=[S+]CC1 | 28 ± 2
C=C=NCCN.CSC1=C(C)NO1 | C/[S+]=C1\ON=C1C.C=C[N-]CCN | 22 ± 2